Loss of methanethiol, calculated barrier (gas phase, no zero-point energy; closed-shell steps only; from a machine-learned potential)

barrier in kcal/mol
CC[C@@H](C)P(C)[C@@H](O)CS | CCC(C)P(C)C=O.CS | 95.2 ± 0.7
C=C(C)CC(O)CS | C=C(C)CC=O.CS | 95.8 ± 0.6
CSC(C)(CON)C(C)=C=S | CC(=C=S)/C(C)=C/ON.CS | 59.1 ± 2.1
C=C(F)C(O)SC | C=C(F)C=O.CS | 48.0 ± 0.5
CSC(O)(F)NO | CS.O=C(F)NO | 42.4 ± 0.5
CSN1CCN=C1N=O | CS.O=NC1=NCC=N1 | 53.5 ± 2.1